Calculated relative energies of isomers, kcal/mol (gas phase, no zero-point energy; best shapes found; machine-learned potential, ±0.6 kcal/mol)

| isomer | energy |
|---|---|
| O=C/C(Cl)=C(\Cl)CBr | 0.0 |
| O/C=C(Cl)\C(Cl)=C\Br | 7.6 |
| O=C[C@]1(Cl)C[C@@]1(Cl)Br | 14.6 |
| ClC1=COC1(Cl)CBr | 24.7 |